Easiest reactions found, calculated (gas phase, electronic energies; reactants and products apart)

**CC/C(F)=C(\C=O)CN**

| product | barrier (kcal/mol) | reaction energy (kcal/mol) | kind |
|---|---|---|---|
| C/C=C(F)\C(=C/O)CN | 34.6 ± 0.6 | 9.9 ± 0.6 | [1,5] hydrogen shift |
| NC/C(=C/O)C1(F)CC1 | 63.8 ± 0.6 | 21.5 ± 0.6 |  |
| C[C@@H]1OC=C(CN)[C@@H]1F | 69.6 ± 0.6 | 0.3 ± 0.7 |  |
| CC=C=C(C=O)CN.F | 75.8 ± 0.6 | 25.0 ± 0.6 | loss of hydrogen fluoride |
| C=C(F)/C(=C\OC)CN | 78.4 ± 0.7 | 25.1 ± 0.6 | [1,5] shift of a group |
| C.C=C(F)C(=C=O)CN | 89.8 ± 2.1 | 23.6 ± 0.6 | loss of methane |

**C/N=N/C1=CC1.CP1C=NC1Cl**

| product | barrier (kcal/mol) | reaction energy (kcal/mol) | kind |
|---|---|---|---|
| CN1N=C2C[C@@H]2N2[C@@H](Cl)P(C)[C@H]12 | 10.7 ± 0.8 | -41.2 ± 0.8 | [4+2] cycloaddition |
| CN1N=C2C[C@@H]2[C@@H]2N1[C@@H](Cl)P2C | 17.6 ± 0.8 | -33.2 ± 0.9 | [4+2] cycloaddition |
| C=NN(C1=CC1)[C@@H]1N[C@H](Cl)P1C | 27.0 ± 0.9 | -27.5 ± 0.8 | addition |
| CN/N=C1/C[C@@H]1[C@@]1(Cl)N=CP1C | 32.5 ± 2.2 | -45.6 ± 0.8 | addition |
| CN/N=C1/C[C@@H]1CP1C=N[C@H]1Cl | 41.2 ± 0.8 | -40.0 ± 0.8 | addition |